Loss of propene, calculated (gas phase, electronic energies; products apart; closed-shell steps only; ±3 kJ/mol)

(barrier, reaction energy; kJ/mol)
CC(C)C1CCCC1=S | C=CC.SC1=CCCC1 | 212 | 119
CCCPC#CCN | C=CC.NCC=C=P | 216 | 106
CC(C)C1CCCC1=S | C=CC.S=C1CCCC1 | 385 | 108
C=C=C=C(C)OC(C)C | C=C=CC(C)=O.C=CC | 206 | 2
C=C(C)C(C)OC(C)C | C=C(C)C(C)O.C=CC | 285 | 76
CCCC#CN(CC)CS | C#CN(CC)CS.C=CC | 456 | 119